[1,4] shift of a group: 4 computed examples (gas phase, electronic energies; closed-shell steps only; machine-learned potential)

barrier, reaction energy in kcal/mol
- C=CC1=C([S-])C(=[NH2+])C1C → C=CC1=C(/C(N)=C\C)S1: 50.8 ± 2.1, 18.4 ± 0.7
- CCOC1=NSCCN1 → CCO/C([NH-])=N/[S+]1CC1: 65.7 ± 0.7, 43.1 ± 0.6
- C[N+]1=C=[N+](C)C(N([O-])[O-])=C1 → CON([O-])C1=C[N+](C)=C=N1: 87.5 ± 0.7, 46.0 ± 0.7
- C=C(SN)SNO → [NH-]S/C(CO)=[S+]/N: 59.1 ± 0.7, -19.4 ± 0.5